Computed reactions and their energies (electronic energies, gas phase; reactants and products apart; closed-shell steps only)

Start: C[C@]1([C@@](F)(P)Cl)CN1S
  CC1(C(F)=P)CN1S.Cl   energy change 15.1 ± 0.7 kcal/mol  (loss of hydrogen chloride)
  C=C(CNS)C(F)(P)Cl   energy change -9.3 ± 0.6 kcal/mol
  CC1(C(=P)Cl)CN1S.F   energy change 9.1 ± 0.6 kcal/mol  (loss of hydrogen fluoride)

Start: C=C1[C@H](O)CC[C@@H](N)[C@@H]1C
  C/C=C(/C)C(O)CCC=N   energy change 16.6 ± 0.7 kcal/mol
  C[C@H]1[C@H](N)CC[C@]1(C)C=O   energy change -4.7 ± 0.7 kcal/mol
  C=C1C=CC[C@@H](N)[C@@H]1C.O   energy change 9.0 ± 0.7 kcal/mol  (loss of water)
  C=C(C=O)[C@@H](C)[C@H](N)CC   energy change 10.3 ± 0.7 kcal/mol
  C=C[C@@H](N)[C@H](C)C(=C)CO   energy change 26.8 ± 0.7 kcal/mol
  C=C(CC)C(O)CCC=N   energy change 17.8 ± 0.7 kcal/mol
  C=C([C@@H](C)C=N)[C@H](O)CC   energy change 18.1 ± 0.7 kcal/mol

Start: CC(C)NC(C)(C)C
  C=C(C)C.CC(C)N   energy change 16.3 ± 0.6 kcal/mol
  C.C=CNC(C)(C)C   energy change 16.5 ± 0.6 kcal/mol  (loss of methane)

Start: NSCC/N=C1\COCO1
  C1CSNC2(COCO2)N1   energy change -6.3 ± 0.7 kcal/mol
  N.S=CC/N=C1\COCO1   energy change 12.6 ± 0.7 kcal/mol  (loss of ammonia)
  C=CSN.N=C1COCO1   energy change 16.9 ± 0.7 kcal/mol
  C=NC1=COCO1.CSN   energy change 33.0 ± 0.7 kcal/mol

Start: COCCN1C(=O)C1C
  C=CC(=O)NCCOC   energy change -30.4 ± 0.6 kcal/mol
  C/C=C(O)\N=C/COC   energy change -8.1 ± 0.6 kcal/mol
  COCC/N=C(\C)C=O   energy change -16.5 ± 0.6 kcal/mol

Start: C/[N+](=C/S)CN
  CN(C=S)C[NH3+]   energy change -1.4 ± 0.4 kcal/mol  ([1,5] hydrogen shift)
  CN1C[NH2+]C1S   energy change 23.7 ± 0.4 kcal/mol  (ring closure (ring of 4))

Start: C#CC12CN1S2.COCNC=O
  COC/N=C\O/C=C/C12CN1S2   energy change -15.7 ± 0.8 kcal/mol  (addition)

Start: NB1OCCC1O
  NB1OC1CCO   energy change 30.2 ± 0.5 kcal/mol
  NB1C=CCO1.O   energy change 4.6 ± 0.5 kcal/mol  (loss of water)
  NBC(O)CC=O   energy change 37.0 ± 0.5 kcal/mol
  C=CC(O)B(N)O   energy change 5.5 ± 0.5 kcal/mol
  CCOB(N)C=O   energy change 10.0 ± 0.5 kcal/mol
  NB1OCCC1=O.[H][H]   energy change 24.0 ± 0.5 kcal/mol  (loss of hydrogen)
  N=BOCCCO   energy change 37.3 ± 0.5 kcal/mol

Start: C=C1NN(C)S1.CN1CSP1S
  C=C1SN(C)N1P(S)N(C)CS   energy change -16.6 ± 0.8 kcal/mol

Start: C#CCOC(C)C#N
  C=C=CC#N.CC=O   energy change 0.9 ± 0.6 kcal/mol  (loss of acetaldehyde)
  C#CC=O.CC=C=N   energy change 32.4 ± 0.6 kcal/mol

Start: [BH3-]O/C(C#C)=[O+]\C
  BOC(=C=C)OC   energy change -25.4 ± 0.5 kcal/mol  ([1,5] hydrogen shift)

Start: CC#C/C=C\N.CN1CC=CS1
  CC#C[C@H](C=N)[C@@H]1CSN(C)C1   energy change -15.9 ± 0.8 kcal/mol  (addition)
  CC#C[C@H](C=N)[C@H]1CSN(C)C1   energy change -16.3 ± 0.8 kcal/mol  (addition)